Substituent effects on [R]C1CC(=O)N1, calculated (gas phase, no zero-point energy; closed-shell steps only; lowest routes found; machine-learned potential)

R = 2-oxopropyl: CC(=O)CC1CC(=O)N1 → CC(=O)CC(N)C=C=O

| R | barrier (kJ/mol) | reaction energy (kJ/mol) |
|---|---|---|
| formyl | 337 ± 2 | 65 ± 2 |
| acetamido | 338 ± 3 | 63 ± 3 |
| trimethylsilyl | 339 ± 3 | 67 ± 3 |
| vinyl | 340 ± 2 | 72 ± 2 |
| 2-furyl | 340 ± 3 | 69 ± 3 |
| cyanomethyl | 341 ± 2 | 65 ± 2 |
| ethyl | 341 ± 2 | 71 ± 2 |
| carboxymethyl | 342 ± 3 | 73 ± 3 |
| dimethylphosphino | 342 ± 2 | 66 ± 2 |
| methylthio | 344 ± 2 | 66 ± 2 |
| allyl | 344 ± 2 | 74 ± 2 |
| 4-cyanophenyl | 344 ± 4 | 72 ± 4 |
| 4-aminophenyl | 344 ± 4 | 74 ± 4 |
| cyano | 344 ± 2 | 65 ± 2 |
| H | 345 ± 1 | 68 ± 1 |
| isopropenyl | 345 ± 2 | 73 ± 2 |
| methoxycarbonyl | 345 ± 3 | 65 ± 3 |
| cyclopropyl | 345 ± 2 | 70 ± 2 |
| benzyl | 345 ± 4 | 69 ± 4 |
| chloromethyl | 347 ± 2 | 64 ± 2 |
| fluoro | 347 ± 2 | 51 ± 2 |
| phenoxy | 348 ± 4 | 60 ± 4 |
| methoxymethyl | 348 ± 2 | 68 ± 2 |
| bromo | 348 ± 2 | 50 ± 2 |
| 2-oxopropyl | 349 ± 3 | 76 ± 3 |
| mercapto | 351 ± 2 | 69 ± 2 |
| carbamoyl | 351 ± 2 | 65 ± 2 |
| dihydroxyboryl | 360 ± 2 | 66 ± 2 |